Isomers by computed energy, kcal/mol (electronic energies, gas phase; best shapes found; ±0.6 kcal/mol)

CN/C=N/CC(F)CO < CN/C=N\CC(F)CO < CNCN1CC(F)CO1 < CNC[NH+]1CC(F)[CH-]O1
0.0, 3.3, 41.5, 105.2

O=C=NC/C=C/C(F)(F)F < O=C=NC/C=C\C(F)(F)F < O=C=N[C@@H]1C[C@H]1C(F)(F)F < C=CC(OC#N)C(F)(F)F
0.0, 3.1, 4.6, 29.2

C=NC(C)(C=N)CC < C/C=C(/C=N)CNC < C=NC/C(=C\N)CC < CCC1(C=N)CN1C < C=[N+](C)[C-](C=N)CC < CCC1([C-]=N)C[NH+]1C
0.0, 0.9, 1.3, 13.6, 24.4, 70.6

C=C/C=C/CCN=C=O < N=C1C=CC(C2CC2)O1 < O=C=NC/C=C/C1CC1 < C=CC(OC#N)C1CC1
0.0, 9.8, 11.1, 34.7